Computed reactions, easiest found (electronic energies, gas phase; closed-shell steps only)

reactant: O=NC1=NSCCO1
product: C=CSNC(=O)N=O
barrier: 78.4 ± 2.1 kcal/mol
reaction energy: 1.4 ± 2.1 kcal/mol

reactant: O=NC1=NSCCO1
product: O=CCS/N=C/N=O
barrier: 89.6 ± 0.6 kcal/mol
reaction energy: 10.6 ± 0.6 kcal/mol

reactant: O=NC1=NSCCO1
product: C=CO/C(N=O)=N\S
barrier: 90.0 ± 0.6 kcal/mol
reaction energy: 23.4 ± 0.6 kcal/mol

reactant: O=NC1=NSCCO1
product: C[C@@H]1O[C@]1(N=O)N=S
barrier: 96.8 ± 0.6 kcal/mol
reaction energy: 45.3 ± 2.1 kcal/mol